Calculated reactions (gas phase, no zero-point energy; relative to separate molecules; closed-shell steps only; machine-learned potential)

{
 "reactant": "CP1CCC1=S.N=CC(O)ON",
 "reactions_kcal_mol": [
  {
   "product": "CP1CC[C@]1(S)O[C@@H](C=N)ON",
   "barrier": 45.4,
   "error": 0.8,
   "type": "addition"
  }
 ]
}


{
 "reactant": "O=C1[C@H](Br)[C@@H]1C(O)(O)F",
 "reactions_kcal_mol": [
  {
   "product": "O=C(Br)/C=C\\C(O)(O)F",
   "barrier": 23.6,
   "error": 0.6
  },
  {
   "product": "F.O=C(O)[C@@H]1C(=O)[C@@H]1Br",
   "barrier": 34.2,
   "error": 0.6,
   "type": "loss of hydrogen fluoride"
  },
  {
   "product": "O=C(O)F.O=C=CCBr",
   "barrier": 42.7,
   "error": 0.6
  },
  {
   "product": "O=C(O)F.OC1=CC1Br",
   "barrier": 43.9,
   "error": 0.6
  },
  {
   "product": "O.O=C(F)[C@@H]1C(=O)[C@@H]1Br",
   "barrier": 47.1,
   "error": 0.6,
   "type": "loss of water"
  },
  {
   "product": "O[C@]12O[C@@](O)(F)[C@H]1[C@H]2Br",
   "barrier": 57.5,
   "error": 0.7
  }
 ]
}


{
 "reactant": "N#CCC1COC1=O",
 "reactions_kcal_mol": [
  {
   "product": "C=CCC#N.O=C=O",
   "barrier": 42.7,
   "error": 0.6,
   "type": "retro-[2+2] cycloaddition"
  },
  {
   "product": "C=O.N#CCC=C=O",
   "barrier": 59.2,
   "error": 0.6,
   "type": "retro-[2+2] cycloaddition"
  },
  {
   "product": "N#C[C@H]1C(=O)[C@H]1CO",
   "barrier": 80.5,
   "error": 0.6
  },
  {
   "product": "N#CCC(=C=O)CO",
   "barrier": 82.4,
   "error": 0.6
  },
  {
   "product": "C=C=N.O=C1C=CO1",
   "barrier": 83.8,
   "error": 0.6
  },
  {
   "product": "N#CCC1=C(O)OC1",
   "barrier": 93.2,
   "error": 0.6,
   "type": "[1,3] hydrogen shift"
  }
 ]
}


{
 "reactant": "C#CCC1COC1=O",
 "reactions_kcal_mol": [
  {
   "product": "C#CCC=C.O=C=O",
   "barrier": 45.6,
   "error": 0.4,
   "type": "retro-[2+2] cycloaddition"
  },
  {
   "product": "C#CCC=C=O.C=O",
   "barrier": 59.9,
   "error": 0.3,
   "type": "retro-[2+2] cycloaddition"
  },
  {
   "product": "C=C=C.O=C1C=CO1",
   "barrier": 68.5,
   "error": 0.3
  },
  {
   "product": "C=C=COC1=CCO1",
   "barrier": 69.4,
   "error": 0.3,
   "type": "[3,3] sigmatropic shift"
  },
  {
   "product": "C#C/C=C\\CO[C]O",
   "barrier": 78.5,
   "error": 0.3
  },
  {
   "product": "C#CCC(=C=O)CO",
   "barrier": 83.0,
   "error": 0.3
  },
  {
   "product": "C#CCC1CO1.[C-]#[O+]",
   "barrier": 91.3,
   "error": 0.3,
   "type": "loss of carbon monoxide"
  }
 ]
}


{
 "reactant": "C[C@]1(N)C[C@@H]1ON",
 "reactions_kcal_mol": [
  {
   "product": "CC(N)(N)C1CO1",
   "barrier": 60.0,
   "error": 0.5
  },
  {
   "product": "C[C@]1([NH3+])[CH-][C@@H]1ON",
   "barrier": 72.2,
   "error": 0.5,
   "type": "[1,3] hydrogen shift"
  }
 ]
}


{
 "reactant": "C=C1NCCSC1C#N",
 "reactions_kcal_mol": [
  {
   "product": "C/C(=C/C#N)NCC=S",
   "barrier": 56.7,
   "error": 0.7
  },
  {
   "product": "C=C1[NH2+]CCS[C-]1C#N",
   "barrier": 59.8,
   "error": 0.6,
   "type": "hydrogen shift"
  },
  {
   "product": "CC1=NCCSC1C#N",
   "barrier": 61.4,
   "error": 0.6,
   "type": "[1,3] hydrogen shift"
  },
  {
   "product": "C=C(C=C=N)NCC=S",
   "barrier": 65.8,
   "error": 0.7
  },
  {
   "product": "C=C=NCCSC=C=N",
   "barrier": 71.5,
   "error": 0.6
  },
  {
   "product": "C=C1C2SCCN1C2=N",
   "barrier": 95.3,
   "error": 0.6
  },
  {
   "product": "C=NC(=C)C(C#N)SC",
   "barrier": 108.8,
   "error": 0.6
  }
 ]
}


{
 "reactant": "C#C[B-]1(SC2=[NH+]C2F)CC1=O",
 "reactions_kcal_mol": [
  {
   "product": "C=C1B(SC2=NC2F)CC1=O",
   "barrier": 13.3,
   "error": 0.8
  },
  {
   "product": "C#C[B-]1([S+]2C(=N)C2F)CC1=O",
   "barrier": 34.3,
   "error": 2.1,
   "type": "[1,3] shift of a group"
  },
  {
   "product": "C=C1B(S[C]C(=N)F)CC1=O",
   "barrier": 57.0,
   "error": 0.8
  },
  {
   "product": "C#C[B-]1(/[S+]=C2C=N/2)CC1=O.F",
   "barrier": 62.5,
   "error": 2.1,
   "type": "loss of hydrogen fluoride"
  }
 ]
}


{
 "reactant": "CO/C(O)=C(/[SiH2]C)SC",
 "reactions_kcal_mol": [
  {
   "product": "C.COC(=O)C(=[SiH2])SC",
   "barrier": 41.5,
   "error": 0.6,
   "type": "loss of methane"
  },
  {
   "product": "COC(=O)C([SiH2]C)SC",
   "barrier": 41.7,
   "error": 0.6,
   "type": "[1,3] hydrogen shift"
  },
  {
   "product": "CO.C[SiH2]C(=C=O)SC",
   "barrier": 42.7,
   "error": 0.6,
   "type": "loss of methanol"
  },
  {
   "product": "C[SiH2]C(C)(SC)C(=O)O",
   "barrier": 66.4,
   "error": 0.6,
   "type": "[1,3] shift of a group"
  },
  {
   "product": "CO/C(O)=C\\[SiH](C)SC",
   "barrier": 78.9,
   "error": 0.7
  }
 ]
}